Calculated start, saddle point and product (electronic energies, gas phase; machine-learned potential, ±0.6 kcal/mol)

C=C=CCN1COC1 → C=C=CCN=C.C=O (retro-[2+2] cycloaddition)

Reactant (Å):
C -1.422 -2.917 0.459
C -0.968 -1.838 -0.124
C -0.540 -0.748 -0.706
C -0.907 0.641 -0.234
N 0.201 1.474 0.211
C 1.339 1.645 -0.699
O 2.265 1.177 0.288
C 1.160 0.884 1.153
H -0.873 -3.391 1.261
H -2.354 -3.366 0.145
H 0.104 -0.846 -1.572
H -1.620 0.563 0.586
H -1.407 1.178 -1.042
H 1.531 2.679 -0.984
H 1.322 1.007 -1.589
H 1.236 1.412 2.104
H 1.035 -0.191 1.316

Transition state (Å), 38.7 kcal/mol above it:
C -0.716 -2.556 1.824
C -0.893 -1.437 1.173
C -1.043 -0.321 0.508
C -0.672 -0.220 -0.950
N 0.453 0.686 -1.168
C 0.327 2.145 -0.815
O 0.848 2.155 0.449
C 1.617 0.456 -0.605
H -1.503 -3.293 1.902
H 0.226 -2.764 2.316
H -1.373 0.578 1.011
H -0.410 -1.202 -1.336
H -1.501 0.164 -1.541
H -0.726 2.452 -0.915
H 0.919 2.695 -1.567
H 2.425 1.145 -0.780
H 1.833 -0.520 -0.180

Product (Å), at -3.1 kcal/mol:
C -0.163 -2.313 2.539
C -0.262 -1.283 1.739
C -0.369 -0.264 0.928
C -0.438 -0.425 -0.567
N 0.608 0.374 -1.196
C -0.601 2.910 -0.845
O -1.528 2.650 -0.118
C 1.503 -0.254 -1.837
H -1.046 -2.814 2.912
H 0.802 -2.691 2.844
H -0.430 0.744 1.318
H -0.367 -1.484 -0.835
H -1.395 -0.034 -0.916
H -0.686 2.845 -1.939
H 0.372 3.237 -0.452
H 2.299 0.308 -2.312
H 1.513 -1.342 -1.937

Changing bonds at start, saddle and product (Å; atoms numbered as listed): N5–C6 1.47, 1.51, 2.83; O7–C8 1.43, 2.14, 4.54